Calculated barriers for different R in [R]c1ccc[nH]1 with hydrogen chloride (addition) (gas phase, electronic energies; relative to separate molecules; lowest routes found; from a machine-learned potential, ±0.02 eV)

R = bromo: Brc1ccc[nH]1.Cl → ClC1(Br)C=CCN1

| R | barrier (eV) | reaction energy (eV) |
|---|---|---|
| methoxymethyl | 0.74 | 0.29 |
| propargyl | 0.75 | 0.22 |
| methylthio | 0.78 | 0.31 |
| fluoromethyl | 0.87 | 0.26 |
| bromo | 1.02 | 0.21 |
| cyano | 1.48 | 0.63 |